O=[N+]([O-])/C=C/C(F)(F)F with 10 partners: lowest calculated barriers found (electronic energies, gas phase; relative to separate molecules; products in contact; machine-learned potential)

- trimethylphosphine → CP1(C)(C)ON(/C=C/C(F)(F)F)O1 (barrier 60 ± 4 kJ/mol, reaction energy -91 ± 4 kJ/mol)
- hydrazoic acid → O=[N+]([O-])[C@@H]1N=NN[C@H]1C(F)(F)F (barrier 67 ± 4 kJ/mol, reaction energy -100 ± 4 kJ/mol)
- dimethylborane → CB(C)O[NH+]([O-])/C=C/C(F)(F)F (barrier 75 ± 4 kJ/mol, reaction energy -140 ± 4 kJ/mol)
- hydroxyborane → [O-][N+]1=CC(C(F)(F)F)[OH+][BH2-]O1 (barrier 76 ± 3 kJ/mol, reaction energy 10 ± 3 kJ/mol)
- formonitrile oxide → [O-][N+]1(/C=C/C(F)(F)F)OC=NO1 (barrier 90 ± 4 kJ/mol, reaction energy 16 ± 4 kJ/mol)
- hydrogen bromide → [O-][N+](O)(Br)/C=C/C(F)(F)F (barrier 109 ± 3 kJ/mol, reaction energy 90 ± 3 kJ/mol)
- boron trifluoride → [O-]/[N+](=C/C(F)C(F)(F)F)OB(F)F (barrier 121 ± 4 kJ/mol, reaction energy 50 ± 4 kJ/mol)
- hydrogen fluoride → [O-]/[N+](O)=C/C(F)C(F)(F)F (barrier 127 ± 3 kJ/mol, reaction energy 1 ± 3 kJ/mol)
- methanethiol → C[S-].O=[N+](O)/C=C/C(F)(F)F (barrier 149 ± 9 kJ/mol, reaction energy 137 ± 9 kJ/mol)
- dimethylamine → C=[NH+]C.[O-]N(O)/C=C/C(F)(F)F (barrier 164 ± 9 kJ/mol, reaction energy 158 ± 9 kJ/mol)